Loss of hydrogen bromide: 12 computed examples (electronic energies, gas phase; products apart; closed-shell steps only; machine-learned potential, ±0.6 kcal/mol)

barrier, reaction energy in kcal/mol
CC/C(S)=N/N(S)Br → Br.CCC(=S)/N=N/S: 6.8, -3.5
COC(C)(Br)NN → Br.C=C(NN)OC: 22.3, 23.8
C/C=N/C(C)(Br)OC → Br.C=C(/N=C/C)OC: 25.1, 21.5
C=C=C(C(C)C)C(C)Br → Br.C#C/C(=C\C)C(C)C: 44.1, 19.2
Br[C@H]1N[C@@H]1C1CC1 → Br.C1=NC1C1CC1: 45.1, 27.8
CS[C@H]1N[C@@H]1Br → Br.CSC1C=N1: 48.2, 25.8
FC(F)[C@H]1N[C@@H]1Br → Br.FC(F)C1C=N1: 48.6, 26.2
C=CCC(Br)CCC → Br.C=C/C=C/CCC: 49.7, 17.4
CCC(F)C(C)(C)Br → Br.C=C(C)C(F)CC: 51.4, 23.1
C=CCC(Br)CCC → Br.C=CC/C=C\CC: 52.2, 22.9
C/C(Br)=C(/C)CCl → Br.C=C=C(C)CCl: 64.6, 32.2
C[C@]1(F)C[C@]1(C)Br → Br.CC1=CC1(C)F: 66.9, 34.7